Calculated reaction path (gas phase, electronic energies; from a machine-learned potential, ±0.8 kcal/mol)

S[C@@H]1C[C@@H]1/C=C/c1ccncc1 → S=CC/C=C\Cc1ccncc1

23
reactant, positions in Å
C -0.793 2.049 -2.303
C -1.609 0.897 -2.806
C -1.667 1.287 -1.341
C -1.120 0.413 -0.285
C 0.153 0.405 0.130
S -0.866 -0.619 -3.389
C 0.714 -0.459 1.172
C 2.030 -0.261 1.588
C 2.566 -1.063 2.588
N 1.891 -2.043 3.192
C 0.632 -2.237 2.785
C 0.008 -1.491 1.798
H 0.273 1.885 -2.248
H -1.089 3.051 -2.574
H -2.490 1.126 -3.387
H -2.597 1.771 -1.067
H -1.835 -0.265 0.170
H 0.851 1.108 -0.312
H -0.168 -0.880 -2.277
H 2.633 0.518 1.140
H 3.584 -0.910 2.919
H 0.096 -3.037 3.278
H -1.012 -1.721 1.526

23
transition state, 21.7 kcal/mol above the reactant
C -1.007 2.314 -2.126
C -1.471 0.999 -2.616
C -1.642 1.686 -0.921
C -1.032 0.853 0.013
C 0.252 0.307 -0.128
S -0.423 -0.311 -2.890
C 0.767 -0.651 0.874
C 2.082 -0.580 1.328
C 2.527 -1.497 2.271
N 1.768 -2.470 2.780
C 0.512 -2.542 2.330
C -0.026 -1.675 1.390
H 0.072 2.416 -2.100
H -1.519 3.197 -2.486
H -2.504 0.901 -2.923
H -2.677 1.942 -0.752
H -1.681 0.434 0.775
H 1.011 0.942 -0.575
H 0.021 -0.324 -1.327
H 2.751 0.186 0.959
H 3.544 -1.448 2.637
H -0.092 -3.343 2.737
H -1.045 -1.813 1.050

23
product, -5.6 kcal/mol relative to the reactant
C -1.438 1.394 -2.160
C -2.056 0.066 -2.479
C -1.569 1.677 -0.686
C -0.620 1.487 0.233
C 0.765 0.960 -0.004
S -1.277 -1.198 -3.115
C 1.034 -0.278 0.816
C 1.999 -0.301 1.816
C 2.209 -1.474 2.533
N 1.533 -2.605 2.322
C 0.602 -2.572 1.362
C 0.318 -1.452 0.596
H -0.404 1.398 -2.493
H -1.976 2.165 -2.720
H -3.112 -0.028 -2.223
H -2.535 2.040 -0.355
H -0.858 1.721 1.264
H 1.497 1.725 0.266
H 0.914 0.722 -1.056
H 2.588 0.579 2.035
H 2.961 -1.509 3.312
H 0.060 -3.495 1.198
H -0.449 -1.497 -0.167

Bond lengths, start to saddle to product (Å; atoms in order): C2–C3 1.52, 1.84, 2.46; S6–H19 1.34, 1.62, 3.57; C5–H19 2.75, 1.38, 1.09